Lowest calculated barriers found (gas phase, no zero-point energy; reactants and products apart; closed-shell steps only)

{
 "reactant": "CC1=C(/C(F)=N\\S)CN1",
 "reactions_kcal_mol": [
  {
   "product": "CC1=[NH+]CC1/C(F)=N\\[S-]",
   "barrier": 31.2,
   "reaction_energy": 29.1,
   "error": 0.6,
   "type": "[1,4] hydrogen shift"
  }
 ]
}

{
 "reactant": "CCOC1(O)CCN1OC",
 "reactions_kcal_mol": [
  {
   "product": "CCO.CON1CCC1=O",
   "barrier": 52.8,
   "reaction_energy": 5.5,
   "error": 0.7,
   "type": "loss of ethanol"
  },
  {
   "product": "C=C.CCO/C(O)=N/OC",
   "barrier": 69.0,
   "reaction_energy": 6.4,
   "error": 0.7,
   "type": "retro-[2+2] cycloaddition"
  },
  {
   "product": "CCOC(=O)N(CC)OC",
   "barrier": 71.8,
   "reaction_energy": -27.3,
   "error": 0.7
  }
 ]
}

{
 "reactant": "C/C=C/C(=N)C#CO",
 "reactions_kcal_mol": [
  {
   "product": "C/C=C/C(N)=C=C=O",
   "barrier": 31.9,
   "reaction_energy": -25.6,
   "error": 0.6,
   "type": "[1,5] hydrogen shift"
  },
  {
   "product": "CCC1C(=N)C1=C=O",
   "barrier": 49.1,
   "reaction_energy": -2.2,
   "error": 0.6
  },
  {
   "product": "C=CC1C(=N)/C1=C\\O",
   "barrier": 60.9,
   "reaction_energy": 9.8,
   "error": 0.6
  },
  {
   "product": "C/C=C/C(=N)C=C=O",
   "barrier": 62.5,
   "reaction_energy": -32.0,
   "error": 0.6
  }
 ]
}

{
 "reactant": "COC(C)/C(C(C)=O)=C(/F)Cl",
 "reactions_kcal_mol": [
  {
   "product": "C/C=C(/C(C)=O)C(F)Cl.C=O",
   "barrier": 49.2,
   "reaction_energy": 6.0,
   "error": 0.8,
   "type": "loss of formaldehyde"
  },
  {
   "product": "C/C=C(\\C(C)=O)C(F)Cl.C=O",
   "barrier": 50.8,
   "reaction_energy": 8.7,
   "error": 0.8,
   "type": "loss of formaldehyde"
  },
  {
   "product": "CO[C@H](C)[C@]1([C@@H](F)Cl)CC1=O",
   "barrier": 75.2,
   "reaction_energy": 21.4,
   "error": 2.1
  },
  {
   "product": "CO[C@H]1C[C@@]1(C(C)=O)[C@H](F)Cl",
   "barrier": 78.6,
   "reaction_energy": 2.0,
   "error": 2.1
  }
 ]
}

{
 "reactant": "C=C1C[C@H]2C[C@@H]12.CC1=CC=CC1",
 "reactions_kcal_mol": [
  {
   "product": "C[C@@]12C=C[C@@H](C1)[C@]1(C[C@H]3C[C@H]31)C2",
   "barrier": 21.6,
   "reaction_energy": -28.5,
   "error": 0.5,
   "type": "[4+2] cycloaddition"
  },
  {
   "product": "CC1=CC=C[C@@H]1C[C@H]1C[C@H]2C[C@H]21",
   "barrier": 33.6,
   "reaction_energy": -23.4,
   "error": 0.5,
   "type": "addition"
  }
 ]
}

{
 "reactant": "C[C@H]1[C@@H](CN)C[C@@H]1C=O",
 "reactions_kcal_mol": [
  {
   "product": "C=CC(CN)C/C=C/O",
   "barrier": 54.6,
   "reaction_energy": 8.9,
   "error": 0.6
  },
  {
   "product": "C=C(CN)C(C)/C=C\\O",
   "barrier": 62.6,
   "reaction_energy": 5.4,
   "error": 2.1
  }
 ]
}

{
 "reactant": "C=N/C(C)=C/ON",
 "reactions_kcal_mol": [
  {
   "product": "CC1=NCC1ON",
   "barrier": 30.3,
   "reaction_energy": 1.1,
   "error": 0.5,
   "type": "ring closure (ring of 4)"
  },
  {
   "product": "C=N[C@H](C)[C@@H]1NO1",
   "barrier": 83.5,
   "reaction_energy": 1.4,
   "error": 0.6
  }
 ]
}

{
 "reactant": "BN=C=O",
 "reactions_kcal_mol": [
  {
   "product": "B=NC=O",
   "barrier": 51.3,
   "reaction_energy": 12.8,
   "error": 0.3,
   "type": "[1,3] hydrogen shift"
  },
  {
   "product": "BOC#N",
   "barrier": 51.8,
   "reaction_energy": 20.8,
   "error": 0.3,
   "type": "[1,3] shift of a group"
  },
  {
   "product": "OC1=NB1",
   "barrier": 92.8,
   "reaction_energy": 34.2,
   "error": 0.3
  }
 ]
}

{
 "reactant": "CC#C[C@H]1CC=C[C@@H]1CO",
 "reactions_kcal_mol": [
  {
   "product": "C/C=C1/OC[C@H]2C=CC[C@H]12",
   "barrier": 71.8,
   "reaction_energy": -9.2,
   "error": 0.4
  },
  {
   "product": "CC#C[C@H]1CC[C@@H]2OC[C@H]12",
   "barrier": 73.0,
   "reaction_energy": 10.4,
   "error": 0.4
  },
  {
   "product": "CC#C[C@H]1C[C@H]2C[C@@H]1CO2",
   "barrier": 77.1,
   "reaction_energy": -4.8,
   "error": 0.4
  },
  {
   "product": "CC1=C[C@H]2CC=C[C@@H]2CO1",
   "barrier": 82.3,
   "reaction_energy": -21.2,
   "error": 0.4
  },
  {
   "product": "C=C[C@H]1C(C)=C=C[C@H]1CO",
   "barrier": 82.8,
   "reaction_energy": 51.0,
   "error": 2.0,
   "type": "[3,3] sigmatropic shift"
  },
  {
   "product": "CC1=C[C@H]2C=C[C@@H]1[C@@H]2CO",
   "barrier": 105.0,
   "reaction_energy": -7.5,
   "error": 0.5
  }
 ]
}

{
 "reactant": "C=C/C(CF)=[O+]\\C(C)=O",
 "reactions_kcal_mol": [
  {
   "product": "CC1=[O+]CC=C(CF)O1",
   "barrier": 9.8,
   "reaction_energy": -12.5,
   "error": 0.6,
   "type": "ring closure (ring of 6)"
  },
  {
   "product": "C=C=C(CF)OC(C)=[OH+]",
   "barrier": 31.1,
   "reaction_energy": 10.0,
   "error": 0.6,
   "type": "[1,5] hydrogen shift"
  }
 ]
}

{
 "reactant": "CC(O)OCCN",
 "reactions_kcal_mol": [
  {
   "product": "CC=O.NCCO",
   "barrier": 49.1,
   "reaction_energy": 14.5,
   "error": 0.5,
   "type": "loss of acetaldehyde"
  },
  {
   "product": "C=CN.CC(O)O",
   "barrier": 77.5,
   "reaction_energy": 12.8,
   "error": 0.5
  },
  {
   "product": "C=COC(C)O.N",
   "barrier": 78.0,
   "reaction_energy": 14.8,
   "error": 0.5,
   "type": "loss of ammonia"
  },
  {
   "product": "C=N.COC(C)O",
   "barrier": 85.6,
   "reaction_energy": 26.2,
   "error": 2.1
  },
  {
   "product": "C.NCCOC=O",
   "barrier": 86.5,
   "reaction_energy": 1.0,
   "error": 0.5,
   "type": "loss of methane"
  }
 ]
}

{
 "reactant": "C/C(F)=C(/C)[C@]1(CBr)C[C@H]1C",
 "reactions_kcal_mol": [
  {
   "product": "C=C(C)/C(CBr)=C(/C)C(C)F",
   "barrier": 58.8,
   "reaction_energy": -4.5,
   "error": 2.1
  },
  {
   "product": "CC1=C(CBr)C[C@@H](C)[C@]1(C)F",
   "barrier": 59.6,
   "reaction_energy": -27.9,
   "error": 2.2,
   "type": "[1,3] shift of a group"
  }
 ]
}